Lowest calculated barriers found (gas phase, electronic energies; products apart; from a machine-learned potential)

product, barrier, reaction energy (kJ/mol)

**CCOCO**
C=O.CCO	200 ± 1	+75 ± 1  (loss of formaldehyde)
C=O.CC=O.[H][H]	301 ± 1	+174 ± 1
C=C.OCO	308 ± 1	+75 ± 1  (loss of ethylene)
CC=O.CO	339 ± 1	+52 ± 1  (loss of methanol)
CC.O=CO	358 ± 1	-47 ± 1  (loss of ethane)
C1COCO1.[H][H]	518 ± 1	+133 ± 1  (loss of hydrogen)

**C=C(CC1CC1)SN=O**
O=NCC(=S)CC1CC1	79 ± 3	+14 ± 3  ([1,3] shift of a group)
C=C1CC2CCON2S1	272 ± 9	-103 ± 3
O=NS[C@]12CCC[C@H]1C2	276 ± 9	-81 ± 3
C#CCC1CC1.ON=S	280 ± 3	+172 ± 3
C1=CC1.C=C(C)SN=O	300 ± 3	+212 ± 3